Isomers, calculated energies in kJ/mol (gas phase, no zero-point energy; best shapes found; machine-learned potential)

isomer,energy
C/C=C(S)\C(=C/Cl)SC,0
C=C/C(S)=C(\CCl)SC,1 ± 3
C=C(SC)/C(S)=C\CCl,3 ± 3
C=CC(=S)C(CCl)SC,9 ± 3
CSC1(CCl)CC=C1S,26 ± 3
C/C=C([S-])/C(CCl)=[S+]/C,101 ± 9

isomer,energy
CC(=O)OC1CCN1O,0
C=C(O)OC1CCN1O,108 ± 3
C=C(O)OC(CC)N=O,112 ± 3

isomer,energy
C[C@@H]1[C@@H](O)CS[C@@H]1N,0
CS[C@H](N)[C@H](C)C=O,47 ± 2
CSC(N)/C(C)=C\O,72 ± 2
CSC(N)/C(C)=C/O,75 ± 2

isomer,energy
CCCC(=C=O)PO,0
CCCC1=C(O)P1O,56 ± 2
CCCC1=[PH]2OC12O,63 ± 2

isomer,energy
C1=CC2(CN1)CNSN2,0
NC[C@]12CN=C[C@H]1N2S,70 ± 9
NCC1(N=S)C=CNC1,85 ± 9
NCC1([NH+]=S)C=C[N-]C1,125 ± 9

isomer,energy
C=C/C(C#CC)=N/OC,0
C=C=C(C#CC)NOC,130 ± 3
C#CC(=C=CC)NOC,142 ± 3